Substituent effects on [R]C#C with hydrogen chloride (addition), calculated (gas phase, no zero-point energy; relative to separate molecules; lowest routes found; from a machine-learned potential)

R = trifluoromethoxy: C#COC(F)(F)F.Cl → C=C(Cl)OC(F)(F)F

barrier, kJ/mol
C#CC=O.Cl → C=C(Cl)C=O: 188 ± 1
C#CC(F)F.Cl → C=C(Cl)C(F)F: 198 ± 2
C#Cc1ccc(C(F)(F)F)cc1.Cl → C=C(Cl)c1ccc(C(F)(F)F)cc1: 167 ± 4
C#CC(=C)C.Cl → C=C(C)C(=C)Cl: 154 ± 2
C#Cc1cccs1.Cl → C=C(Cl)c1cccs1: 141 ± 2
C#Cc1ccc(F)cc1.Cl → C=C(Cl)c1ccc(F)cc1: 154 ± 3
C#CC1CO1.Cl → C=C(Cl)C1CO1: 173 ± 2
C#CCC(=O)O.Cl → C=C(Cl)CC(=O)O: 175 ± 2
C#CCN.Cl → C=C(Cl)CN: 154 ± 2
C#C[SiH3].Cl → C=C([SiH3])Cl: 175 ± 1
C#COc1ccccc1.Cl → C=C(Cl)Oc1ccccc1: 104 ± 3
C#CCC#C.Cl → C#CCC(=C)Cl: 172 ± 2
C#C.Cl → C=CCl: 195 ± 1
C#Cc1ccncc1.Cl → C=C(Cl)c1ccncc1: 176 ± 3
C#COC(F)(F)F.Cl → C=C(Cl)OC(F)(F)F: 155 ± 2
C#CC1CC1.Cl → C=C(Cl)C1CC1: 140 ± 2
C#CC#C.Cl → C#CC(=C)Cl: 190 ± 2
C#CP(C)C.Cl → C=C(Cl)P(C)C: 168 ± 2